Calculated reactions (electronic energies, gas phase; relative to separate molecules; ±4 kJ/mol)

C=C1C[N:3]=[C:4]1F.C[CH:2](C=[CH2:1])SN → C=C1C[N:3]([CH2:1]/C=[C:2](\C)SN)[CH:4]1F (addition): broken C2-H5; formed C1-N3, H5-C4; barrier 143 kJ/mol, ΔE -62 kJ/mol

C=C1[CH2:3]N=[C:4]1F.CC(SN)[CH:2]=[CH2:1] → C=C1[CH:3]=N[C@@:4]1(F)[C@@H:2]([C@@H](C)SN)[CH3:1] (addition): broken C3-H5; formed C1-H5, C2-C4; barrier 161 kJ/mol, ΔE -100 kJ/mol

C=C1[CH2:3]N=[C:4]1F.CC(SN)[CH:2]=[CH2:1] → C=C1[CH:3]=N[C@@:4]1(F)[CH2:1][CH2:2][C@@H](C)SN (addition): broken C3-H5; formed C1-C4, C2-H5; barrier 163 kJ/mol, ΔE -99 kJ/mol

CC(SN)[CH:2]=[CH2:1].FC1=[N:4]CC1=[CH2:3] → C[C@@H](SN)[C@H:2]1[CH2:1][N:4]2CC(=C2F)[CH2:3]1 ([4+2] cycloaddition): formed C1-N4, C2-C3; barrier 194 kJ/mol, ΔE 113 kJ/mol